Computed reactant, transition state and product (gas phase, electronic energies; ±0.6 kcal/mol)

NC12CCN(CS1)OC2 → N=C1CCN(CS)OC1

Reactant (Å):
N 1.57 0.29 -1.69
C 0.58 0.04 -0.68
C 0.18 1.33 0.02
C -0.91 1.01 1.06
N -1.00 -0.43 1.33
C -1.63 -1.16 0.27
S -0.93 -0.74 -1.39
O 0.32 -0.92 1.55
C 1.14 -0.90 0.37
H 1.23 0.96 -2.36
H 1.79 -0.56 -2.20
H -0.18 2.05 -0.71
H 1.07 1.74 0.50
H -0.70 1.51 2.01
H -1.89 1.32 0.72
H -2.69 -0.92 0.26
H -1.50 -2.22 0.47
H 2.12 -0.54 0.68
H 1.23 -1.91 -0.04

Transition state (Å), 49.2 kcal/mol above it:
N -1.74 -1.18 0.47
C -0.56 -0.79 0.82
C 0.68 -1.45 0.42
C 1.27 -0.50 -0.67
N 1.18 0.92 -0.31
C 0.21 1.71 -1.10
S -1.44 1.04 -1.55
O 0.91 1.03 1.10
C -0.39 0.56 1.41
H -1.85 -2.02 -0.07
H -2.42 -0.43 0.30
H 1.37 -1.48 1.26
H 0.53 -2.45 0.01
H 2.32 -0.77 -0.79
H 0.73 -0.64 -1.60
H 0.13 2.65 -0.57
H 0.74 1.90 -2.04
H -1.18 1.22 1.03
H -0.43 0.48 2.50

Product (Å), at 17.1 kcal/mol:
N -1.77 -1.44 0.95
C -0.61 -0.93 0.91
C 0.65 -1.49 0.33
C 1.24 -0.52 -0.70
N 1.08 0.88 -0.30
C 0.19 1.71 -1.09
S -1.37 1.03 -1.79
O 0.85 1.00 1.09
C -0.40 0.44 1.50
H -1.77 -2.37 0.53
H -2.06 0.88 -0.65
H 1.36 -1.62 1.14
H 0.47 -2.47 -0.13
H 2.30 -0.73 -0.83
H 0.74 -0.65 -1.66
H -0.01 2.60 -0.51
H 0.73 2.00 -1.99
H -1.24 1.10 1.27
H -0.32 0.37 2.59

Changing bonds at start, saddle and product (Å; atoms numbered as listed): N1–H11 1.01, 1.02, 2.83; C2–S7 1.85, 3.12, 3.42; S7–H11 2.84, 2.56, 1.34